Calculated reactions, lowest barriers found (electronic energies, gas phase; reactants and products apart; closed-shell steps only; machine-learned potential)

CN=C=C(C)O.N#CN(Br)CF
1. C/N=C(\Br)C(C)(O)N=C=NCF; ΔE = -65.1 ± 0.8 kcal/mol   barrier 8.7 ± 2.2 kcal/mol
2. C/N=C1\C(N(Br)CF)=NC1(C)O; ΔE = -30.7 ± 0.8 kcal/mol   barrier 19.5 ± 0.8 kcal/mol

* * *

C=CN(CC#N)C(=O)O
1. C/C=N/CC#N.O=C=O; ΔE = -4.1 ± 0.6 kcal/mol   barrier 35.6 ± 0.6 kcal/mol
2. C=CNCC#N.O=C=O; ΔE = 2.8 ± 0.6 kcal/mol   barrier 47.8 ± 0.6 kcal/mol
3. C=C=NC/C=N/C(=O)O; ΔE = 30.4 ± 0.6 kcal/mol   barrier 56.9 ± 0.6 kcal/mol
4. C=C=NC/C=N\C(=O)O; ΔE = 31.3 ± 0.6 kcal/mol   barrier 60.6 ± 0.6 kcal/mol
5. C=CN1CC(=N)OC1=O; ΔE = -2.9 ± 0.6 kcal/mol   barrier 63.9 ± 0.6 kcal/mol
6. N=C1C=CN(C(=O)O)C1; ΔE = -8.9 ± 0.6 kcal/mol   barrier 95.0 ± 0.7 kcal/mol

* * *

C=C(O)C(=O)S.N=C(O)CO
1. C=C(O)C(O)(S)NC(=O)CO; ΔE = -11.7 ± 0.8 kcal/mol   barrier 12.2 ± 0.8 kcal/mol
2. O=C(CO)NCC(O)C(=O)S; ΔE = -26.5 ± 0.8 kcal/mol   barrier 31.3 ± 0.8 kcal/mol
3. CC(O)(N/C(O)=C/O)C(=O)S; ΔE = -6.5 ± 0.8 kcal/mol   barrier 33.3 ± 0.8 kcal/mol

* * *

COc1ccc(N(CCO)C(=O)O)cc1
1. COc1ccc(NCCO)cc1.O=C=O; ΔE = 0.6 ± 1.1 kcal/mol   barrier 42.4 ± 1.1 kcal/mol
2. C=O.COc1ccc(N(C)C(=O)O)cc1; ΔE = 20.0 ± 1.1 kcal/mol   barrier 109.2 ± 1.1 kcal/mol

* * *

CS(=O)(=O)N(CCl)C(=O)O
1. CS(=O)(O)=NCCl.O=C=O; ΔE = 20.2 ± 0.7 kcal/mol   barrier 23.5 ± 0.7 kcal/mol
2. CS(=O)(=O)NCCl.O=C=O; ΔE = -6.0 ± 0.7 kcal/mol   barrier 46.6 ± 0.7 kcal/mol
3. C=S(=O)(O)N(CCl)C(=O)O; ΔE = 49.1 ± 0.7 kcal/mol   barrier 69.7 ± 0.7 kcal/mol
4. CS(=O)(=O)/N=C(\O)OCCl; ΔE = 14.5 ± 0.7 kcal/mol   barrier 74.9 ± 0.8 kcal/mol

* * *

C#C[C@H]1NC[C@H](Cl)CC1=O
1. Cl[C@H]1CNC2=C=CO[C@@H]2C1; ΔE = 17.4 ± 0.7 kcal/mol   barrier 56.6 ± 0.7 kcal/mol
2. ClC1CNc2ccoc2C1; ΔE = -33.5 ± 0.7 kcal/mol   barrier 56.6 ± 0.7 kcal/mol
3. C#CC1NC=CCC1=O.Cl; ΔE = 14.2 ± 0.7 kcal/mol   barrier 56.8 ± 0.7 kcal/mol
4. C#C/C=C(/O)CC(Cl)C=N; ΔE = 11.3 ± 0.7 kcal/mol   barrier 64.8 ± 0.7 kcal/mol
5. C#C[C@H]1N2C[C@H](Cl)C[C@]12O; ΔE = 17.2 ± 0.7 kcal/mol   barrier 65.0 ± 0.7 kcal/mol
6. C#CC1=C(O)CC(Cl)CN1; ΔE = -1.0 ± 0.7 kcal/mol   barrier 69.1 ± 0.7 kcal/mol
7. C#C[C@H]1NC[C@H](Cl)C=C1O; ΔE = 6.7 ± 0.7 kcal/mol   barrier 70.6 ± 0.7 kcal/mol

* * *

O=C(O)NBr
1. NBr.O=C=O; ΔE = -4.4 ± 0.3 kcal/mol   barrier 41.2 ± 0.3 kcal/mol
2. OC(O)=NBr; ΔE = 8.8 ± 0.4 kcal/mol   barrier 45.8 ± 0.4 kcal/mol
3. O.O=C=NBr; ΔE = 22.4 ± 0.3 kcal/mol   barrier 53.2 ± 0.4 kcal/mol
4. O=C(Br)NO; ΔE = 25.4 ± 0.3 kcal/mol   barrier 76.2 ± 0.6 kcal/mol

* * *

CC(=O)NN(C(=O)O)C1CO1
1. CC(=O)N/N=C(\O)OCC=O; ΔE = -1.8 ± 0.8 kcal/mol   barrier 40.4 ± 0.8 kcal/mol
2. CC(=O)NNC1CO1.O=C=O; ΔE = -1.3 ± 0.8 kcal/mol   barrier 44.3 ± 0.8 kcal/mol
3. CC(=O)NN(CC=O)C(=O)O; ΔE = -21.2 ± 0.8 kcal/mol   barrier 60.4 ± 2.1 kcal/mol
4. CC(=O)NN(C(C)=O)C(=O)O; ΔE = -36.3 ± 0.8 kcal/mol   barrier 60.8 ± 2.2 kcal/mol
5. Cc1nn(C2CO2)c(=O)o1.O; ΔE = 8.3 ± 0.8 kcal/mol   barrier 63.0 ± 0.8 kcal/mol
6. C=C=O.NN(C(=O)O)C1CO1; ΔE = 38.9 ± 0.8 kcal/mol   barrier 78.3 ± 0.8 kcal/mol
7. C.O=C=NN(C(=O)O)C1CO1; ΔE = 23.2 ± 0.8 kcal/mol   barrier 84.8 ± 0.8 kcal/mol